Easiest reactions found, calculated (gas phase, no zero-point energy; reactants and products apart; closed-shell steps only; machine-learned potential)

Start: C=C(Cl)C(C)Cl.CC#CSCCl
* C=C=C(C[C@@H](Cl)[C@@H](C)Cl)SCCl, barrier 32.1 ± 0.8 kcal/mol, reaction energy -26.4 ± 0.8 kcal/mol  (addition)
Start: CNOCF.COC(S)C#N
* COC(S)C(=N)N(C)OCF, barrier 47.9 ± 0.8 kcal/mol, reaction energy -14.8 ± 0.8 kcal/mol  (addition)
* CNCOC(S)C#N.OCF, barrier 63.3 ± 2.1 kcal/mol, reaction energy -30.3 ± 0.8 kcal/mol
Start: C=C(CC)P(C=S)CSC
* C/C=C1/CC(S)P1CSC, barrier 43.6 ± 0.7 kcal/mol, reaction energy -2.5 ± 0.7 kcal/mol
* C=C(CC)/P=C/SC.C=S, barrier 59.2 ± 0.7 kcal/mol, reaction energy 31.1 ± 0.7 kcal/mol
* C/C=C1/CSCP1CSC, barrier 59.8 ± 2.1 kcal/mol, reaction energy -20.6 ± 0.7 kcal/mol
* CCC1CCSCP1C=S, barrier 88.4 ± 0.7 kcal/mol, reaction energy -19.2 ± 0.7 kcal/mol